Lowest calculated barriers found (gas phase, no zero-point energy; relative to separate molecules; products apart, ions in contact; closed-shell steps only)

**C/C=C(/C)SN.CC1C=C1CN**
  C=C(SN)[C@@H](C)[C@]1(CN)C[C@@H]1C   energy change -44.2 ± 0.8 kcal/mol, barrier 30.6 ± 0.8 kcal/mol  (addition)

**C=CC(C)(ON)ONC**
  C/C=C(\C)ONC.N=O   energy change 26.6 ± 0.6 kcal/mol, barrier 42.9 ± 0.7 kcal/mol
  C=CC(C)(O)ON.C=N   energy change -20.1 ± 0.6 kcal/mol, barrier 56.7 ± 0.6 kcal/mol
  CNO[C@@]1(C)ON[C@@H]1C   energy change -3.1 ± 0.6 kcal/mol, barrier 85.7 ± 0.6 kcal/mol
  C[C@@H]1CNO[C@@]1(C)ON   energy change -24.0 ± 0.7 kcal/mol, barrier 95.6 ± 0.7 kcal/mol

**CC(O)CNBr**
  Br.C=N.CC=O   energy change 14.2 ± 0.5 kcal/mol, barrier 42.8 ± 0.5 kcal/mol
  Br.CC(=O)CN   energy change -14.2 ± 0.5 kcal/mol, barrier 51.7 ± 2.0 kcal/mol  (loss of hydrogen bromide)
  C[C@@H](O)[C@H](N)Br   energy change -27.7 ± 0.4 kcal/mol, barrier 56.4 ± 0.5 kcal/mol
  CC(O)NCBr   energy change -21.4 ± 0.4 kcal/mol, barrier 67.0 ± 0.5 kcal/mol
  C=CCNBr.O   energy change 18.1 ± 0.4 kcal/mol, barrier 72.6 ± 0.4 kcal/mol  (loss of water)

**CC#C/C(=C\F)SC**
  C=S.CC=C=C=CF   energy change 40.2 ± 0.6 kcal/mol, barrier 55.8 ± 0.6 kcal/mol

**N#CC(=S)N=C=N**
  N#Cc1n[c-][nH+]s1   energy change 21.3 ± 0.5 kcal/mol, barrier 25.4 ± 0.5 kcal/mol  (ring closure (ring of 5))
  N#C/N=C(/[S-])C#[NH+]   energy change 28.4 ± 0.5 kcal/mol, barrier 39.6 ± 0.5 kcal/mol  ([1,6] hydrogen shift)
  N#CC(=N)N=C=S   energy change -11.4 ± 0.5 kcal/mol, barrier 51.9 ± 0.5 kcal/mol  ([1,3] shift of a group)
  N#CNN=C=C=S   energy change 52.5 ± 0.5 kcal/mol, barrier 64.3 ± 0.5 kcal/mol  ([3,3] sigmatropic shift)
  N=C1N=C2SC2=N1   energy change 62.2 ± 0.5 kcal/mol, barrier 73.9 ± 0.5 kcal/mol

**O=C(CB([O-])O)C(O)C1CC1**
  O=C(CB(O)O)C(O)[C-]1CC1   energy change 43.5 ± 0.8 kcal/mol, barrier 51.8 ± 0.8 kcal/mol
  [O-]/C(CB(O)O)=C(/O)C1CC1   energy change 18.1 ± 0.8 kcal/mol, barrier 61.4 ± 0.8 kcal/mol
  O=C(/C=C/CCO)CB([O-])O   energy change -7.0 ± 0.8 kcal/mol, barrier 74.3 ± 0.9 kcal/mol
  C=C/C=C\C(=O)CB([O-])O.O   energy change -1.2 ± 0.8 kcal/mol, barrier 77.0 ± 2.1 kcal/mol  (loss of water)

**C[C@@H](Cl)[C@@]1(P)CCO1**
  CC(Cl)C(=P)CCO   energy change -8.7 ± 0.6 kcal/mol, barrier 45.0 ± 0.6 kcal/mol
  C=C(P)C(C)Cl.C=O   energy change 11.5 ± 0.6 kcal/mol, barrier 59.7 ± 2.1 kcal/mol  (retro-[2+2] cycloaddition)
  CCOC(=P)C(C)Cl   energy change -9.0 ± 0.6 kcal/mol, barrier 78.7 ± 0.6 kcal/mol

**O=NC1=CCS1.Oc1ns[nH]os1**
  [O-]/N=C1/SCC1[n+]1s[nH]osc1O   energy change 13.1 ± 1.0 kcal/mol, barrier 24.0 ± 0.9 kcal/mol  (addition)